Addition: 10 computed examples (gas phase, electronic energies; relative to separate molecules; closed-shell steps only; machine-learned potential)

(barrier; kcal/mol)
- C=C(C)N.F → CC(C)(N)F: 23.7 ± 0.4
- C=C(C)c1ccc(F)cc1.O=CO → CC(C)(OC=O)c1ccc(F)cc1: 30.9 ± 0.9
- C=C/C=C/Cl.CN → CNC/C=C\CCl: 33.5 ± 0.5
- C#N.C=C/C=C/Cl → C/C=C\C(Cl)C#N: 39.4 ± 0.5
- C/C=C/c1ccc(C)cc1.F → Cc1ccc(CC(C)F)cc1: 46.3 ± 0.8
- C/C=C\S.c1ccoc1 → C/C=C\SC1CC=CO1: 48.7 ± 0.6
- C#CC/C=C/C=C.[SiH4] → C=C/C=C/CC(=C)[SiH3]: 51.5 ± 0.6
- C=C/C=C/C.C=COC → C=C=C[C@H](C)[C@H](C)OC: 51.7 ± 0.4
- C=C(C)c1ccncc1.S → C=C(C)C1=CC=NCC1S: 60.6 ± 0.8
- C=CC=C.c1cc[nH]c1 → C=CC(=C)C1C=CCN1: 64.7 ± 0.6